Isomers, calculated energies in kcal/mol (gas phase, electronic energies; best shapes found; from a machine-learned potential)

CCSc1ccc(Cl)o1 < C[C@H]1S[C@@]12C=C[C@H](Cl)O2 < Cl[C@H]1C=C[C@]2(CCS2)O1 < CCSC=C=CC(=O)Cl < CCO/C(Cl)=C\C=C=S
0.0, 7.4 ± 0.6, 7.8 ± 0.6, 17.5 ± 0.6, 29.0 ± 0.6

---

C/C=C1/[C@H](F)[C@@H]1[SiH2]O < C[C@H]1/C(=C\F)[C@@H]1[SiH2]O < C/C=C1\[C@H](F)[C@@H]1[SiH2]O
0.0, 0.1 ± 0.6, 0.4 ± 0.6

---

C[C@]1(N=C=O)C[C@@H]1C#N < CC1=CC=C=NC(O)=N1 < CC1=NC(=O)N=C=CC1 < C#C/N=C1/N=C(C)CO1 < CC1=NC(O)=NC#CC1
0.0, 29.3 ± 0.7, 32.5 ± 0.6, 34.6 ± 0.6, 58.9 ± 0.6

---

CC(=N)C(C)(O)OC=N < C[C@]1(O)OCN2N[C@@]21C < C=C(NNCO)C(C)=O < C=C1NNCOC1(C)O < C=NNC(=C)C(C)(O)O < C=C(O)C(=C)NNCO
0.0, 27.1 ± 0.7, 27.4 ± 0.7, 27.9 ± 0.7, 30.0 ± 0.7, 41.3 ± 0.7

---

FC1=CN=C(S)C1 < C=C1N[C]C(F)S1 < CC(=S)NC#CF < C=C(S)NC#CF < C=C([S-])[NH2+]C#CF
0.0, 33.4 ± 0.5, 43.3 ± 0.5, 59.0 ± 0.5, 90.3 ± 0.5

---

O=C1CCN=C1C(=S)Cl < S=C1OC2(Cl)CCN=C12 < S=C(Cl)OC1=C=NCC1
0.0, 29.4 ± 2.1, 83.3 ± 2.1

---

CS/C(B(C)N)=C(/F)CN < CS[C@]1([C@H](F)CN)NB1C < C[NH2+]B(C)/C([S-])=C(\F)CN
0.0, 34.5 ± 0.7, 38.9 ± 0.7

---

C=CC=C=C(CC)OC < CC/C(OC)=C1\C=CC1 < C/C=C\C1=C(OC)C1C
0.0, 0.7 ± 0.4, 17.2 ± 0.4

---

CC1(N)ONC(=O)O1 < CC(=N)ONC(=O)O < C/C=N/OC(=O)NO < CC1NOC(=O)NO1 < CC1NOC(O)=NO1 < C=CNOC(=O)NO
0.0, 1.8 ± 0.6, 47.9 ± 0.6, 48.4 ± 0.6, 56.2 ± 0.6, 60.1 ± 0.6

---

C=C1CCNC1=C < C=C=C1CCCN1 < C#C/C(C)=N\CC < C#CC(=C)NCC < C#C[C-](C)/[NH+]=C\C
0.0, 17.2 ± 0.5, 25.9 ± 0.5, 30.2 ± 0.5, 56.0 ± 0.5